Calculated relative energies of isomers, kJ/mol (gas phase, electronic energies; best shapes found; ±3 kJ/mol)

N=C1CCCC(Cl)O1 < NC1=CCCC(Cl)O1 < N=C=CCCC(O)Cl
0, 22, 117

CN1CC(C)(O)OC1=O < CC(=O)CN(C)C(=O)O < C=C(O)CN(C)C(=O)O < COC1(C)CN=C(O)O1 < C=C1CN(C)C(O)(O)O1
0, 12, 47, 95, 119